Calculated reaction energies (electronic energies, gas phase; reactants and products apart; closed-shell steps only)

# CC1N=COCN1C

| product | reaction energy (kJ/mol) | kind |
|---|---|---|
| C/C=N/C=O.C=NC | +105 ± 2 | retro-[4+2] cycloaddition |
| C/C=N\C=O.C=NC | +111 ± 2 | retro-[4+2] cycloaddition |
| C=C/N=C\OCNC | +82 ± 2 |  |
| C=NC(C)N(C)C=O | -11 ± 2 |  |

# C#COCN=N.NCC(Cl)CO

| product | reaction energy (kJ/mol) | kind |
|---|---|---|
| C=C(OCN=N)OCC(Cl)CN | -177 ± 4 | addition |

# C=C1CCPO1

| product | reaction energy (kJ/mol) | kind |
|---|---|---|
| CC1=[O+][P-]CC1 | +118 ± 9 | [1,4] hydrogen shift |
| O=C1CCPC1 | -21 ± 2 | [1,3] shift of a group |
| C=POC(=C)C | +60 ± 2 |  |
| C#CCCPO | +115 ± 2 |  |
| C=C=CCPO | +104 ± 2 |  |

# CSC(=O)C(=O)OC#N

| product | reaction energy (kJ/mol) | kind |
|---|---|---|
| COC(=S)C(=O)OC#N | +60 ± 3 | [1,3] shift of a group |
| C=S.N#COC(O)=C=O | +308 ± 3 |  |
| C=[S+]/C([O-])=C(\O)OC#N | +267 ± 9 | [1,5] hydrogen shift |
| N#COC1(O)CSC1=O | +27 ± 3 |  |

# C=C(F)CN(C)OC

| product | reaction energy (kJ/mol) | kind |
|---|---|---|
| C=NCC(=C)F.CO | -63 ± 2 | loss of methanol |
| C=C(F)/C=N/C.CO | -79 ± 2 | loss of methanol |
| C=C(F)/C=N\C.CO | -63 ± 2 | loss of methanol |
| C=C(F)OC.C=NC | -57 ± 2 |  |
| C=C=CN(C)OC.F | +112 ± 2 | loss of hydrogen fluoride |

# O=C(O)C(O)(F)NO

| product | reaction energy (kJ/mol) | kind |
|---|---|---|
| O.O=C(F)NO.[C-]#[O+] | +46 ± 2 |  |
| O.O=C1ONC1(O)F | +99 ± 2 | loss of water |
| O.O=C(O)/C(F)=N/O | +51 ± 2 | loss of water |

# C1CC2CC2=N1.C=CCC1CS1

| product | reaction energy (kJ/mol) | kind |
|---|---|---|
| C(=C\[C@H]1CS1)/CN1CC[C@@H]2C[C@@H]21 | -216 ± 4 | addition |

# C/C=C/ONC.S=CCC1C=C1

| product | reaction energy (kJ/mol) | kind |
|---|---|---|
| C=C[C@H](ONC)[C@@H](S)CC1C=C1 | -85 ± 4 | addition |
| C=C[C@H](ONC)[C@H]1C[C@@H]1CC=S | -202 ± 4 | addition |